Lowest calculated barriers found (gas phase, no zero-point energy; products apart; closed-shell steps only)

{"reactant": "CCCC/C(C)=N/C", "reactions_kj_mol": [{"product": "C=C(C)NC.C=CC", "barrier": 242, "reaction_energy": 105, "error": 2, "type": "loss of propene"}, {"product": "CCC/C=C(\\C)NC", "barrier": 269, "reaction_energy": 13, "error": 2, "type": "[1,3] hydrogen shift"}, {"product": "C.C=CC/C(C)=N/C", "barrier": 405, "reaction_energy": 87, "error": 9, "type": "loss of methane"}, {"product": "C.CCCC=C=NC", "barrier": 441, "reaction_energy": 119, "error": 2, "type": "loss of methane"}]}

---

{"reactant": "CCN(CC)/C(C)=C/N", "reactions_kj_mol": [{"product": "CCN(CC)C(C)C=N", "barrier": 296, "reaction_energy": -2, "error": 3}, {"product": "C.CCN([C]C=N)CC", "barrier": 349, "reaction_energy": 181, "error": 3, "type": "loss of methane"}]}